[3+2] cycloaddition: 10 computed examples (electronic energies, gas phase; relative to separate molecules; ±3 kJ/mol)

barrier, reaction energy in kJ/mol
CN=C=S.[N-]=[N+]=N | Cn1nn[nH]c1=S | 108 | -111
C=[N+]=[N-].N#CCCN=C=S | N#CCC/N=C1/CN=NS1 | 51 | -83
C#[N+][O-].CN=C=S | C/N=c1\oncs1 | 60 | -140
CC(=O)NCN=C=S.CN=[N+]=[N-] | CC(=O)NC/N=c1\nnn(C)s1 | 123 | -26
CN=[N+]=[N-].COCCN=C=S | COCC/N=c1\nnn(C)s1 | 128 | -21
C#[N+][O-].S=C=NCc1ccco1 | S=C=NC[C@@]12C=NO[C@@H]1C=CO2 | 67 | -130
C=[N+](C)[O-].FC(F)(F)CN=C=S | CN1CS/C(=N/CC(F)(F)F)O1 | 31 | -89
C=[N+]=[N-].N#CCCN=C=S | S=C=NCCC1=NCN=N1 | 87 | -117
C=[O+][O-].CP(C)CN=C=S | CP(C)CN1COOC1=S | 28 | -236
Cc1ccc(C=C=O)cc1.[CH]N=O | CC1=CC=C(C=C=O)[C@@H]2C=NO[C@H]12 | 75 | -63